Calculated reaction path (electronic energies, gas phase; machine-learned potential, ±0.6 kcal/mol)

C=C[C@H](OCC)[C@H](O)F → C/C=C/OCC.O=CF

20
reactant, positions in Å
C -0.88 -2.22 -1.62
C -1.16 -1.33 -0.67
C -0.42 -0.05 -0.48
O 0.18 -0.09 0.80
C 1.31 0.75 0.99
C 2.02 0.28 2.23
C -1.35 1.15 -0.61
O -2.15 1.11 -1.73
F -0.57 2.29 -0.64
H -1.44 -3.14 -1.71
H -0.07 -2.05 -2.32
H -1.96 -1.52 0.04
H 0.36 0.05 -1.26
H 1.96 0.68 0.11
H 0.99 1.79 1.09
H 2.88 0.92 2.44
H 1.34 0.31 3.08
H 2.37 -0.74 2.11
H -2.01 1.23 0.26
H -1.64 0.78 -2.47

20
transition state, 40.2 kcal/mol above the reactant
C -1.27 -1.52 -2.18
C -0.81 -1.45 -0.85
C 0.00 -0.39 -0.45
O 0.33 -0.34 0.88
C 1.34 0.62 1.19
C 1.63 0.53 2.66
C -1.16 1.08 -0.83
O -2.10 0.83 -1.62
F -0.21 1.98 -1.31
H -1.95 -2.32 -2.44
H -0.57 -1.24 -2.97
H -1.35 -1.98 -0.07
H 0.78 -0.07 -1.13
H 2.24 0.39 0.60
H 1.00 1.62 0.91
H 2.41 1.24 2.93
H 0.74 0.76 3.24
H 1.97 -0.47 2.93
H -1.36 1.33 0.21
H -1.91 -0.41 -2.08

20
product, -1.2 kcal/mol relative to the reactant
C -1.09 -1.69 -2.44
C -0.83 -1.35 -1.01
C 0.23 -0.65 -0.61
O 0.44 -0.32 0.70
C 1.63 0.43 0.93
C 1.68 0.77 2.40
C -1.95 1.60 0.12
O -3.01 1.73 -0.37
F -0.92 2.41 -0.19
H -1.15 -2.77 -2.58
H -0.29 -1.32 -3.08
H -1.53 -1.69 -0.26
H 0.98 -0.28 -1.31
H 2.49 -0.16 0.63
H 1.60 1.34 0.32
H 2.59 1.32 2.62
H 0.83 1.38 2.68
H 1.67 -0.14 2.99
H -1.62 0.87 0.86
H -2.03 -1.26 -2.78

Changing bonds at start, saddle and product (Å; atoms numbered as listed): C3–C7 1.53, 1.91, 3.22; O8–H20 0.96, 1.34, 3.96; C1–H20 3.21, 1.28, 1.09


C#COCN1OC1O → C#COC=N.O=CO (loss of formic acid)

13
reactant, positions in Å
C -1.46 -0.40 -2.28
C -0.64 -0.86 -1.53
O 0.27 -1.34 -0.72
C -0.08 -1.25 0.67
N 0.17 0.01 1.31
O 1.63 0.38 1.16
C 0.64 1.10 0.52
O 0.37 2.36 0.95
H -2.18 -0.01 -2.96
H -1.14 -1.46 0.79
H 0.52 -2.01 1.16
H 0.61 1.05 -0.55
H 0.38 2.34 1.91

13
transition state, 36.2 kcal/mol above the reactant
C -1.46 -0.19 -2.10
C -0.75 -0.92 -1.45
O 0.03 -1.69 -0.76
C -0.06 -1.51 0.72
N -0.34 -0.33 1.26
O 1.47 0.58 1.16
C 0.87 1.33 0.39
O 0.44 2.52 0.73
H -2.09 0.42 -2.69
H -1.06 -1.90 1.06
H 0.75 -2.14 1.09
H 0.69 1.11 -0.66
H 0.61 2.63 1.68

13
product, -51.7 kcal/mol relative to the reactant
C -1.30 -0.21 -2.30
C -0.63 -0.85 -1.54
O 0.20 -1.54 -0.79
C -0.16 -1.71 0.54
N -1.24 -1.28 0.99
O 1.52 0.71 1.25
C 1.05 1.46 0.44
O 0.61 2.69 0.73
H -1.93 0.34 -2.95
H -1.32 -1.50 1.98
H 0.64 -2.25 1.03
H 0.93 1.25 -0.62
H 0.73 2.82 1.68

Bond lengths, start to saddle to product (Å; atoms in order): C4–H10 1.09, 1.12, 1.86; N5–O6 1.51, 2.03, 3.41; N5–C7 1.43, 2.22, 3.62; N5–H10 2.04, 1.74, 1.01